Isomers by computed energy, kJ/mol (electronic energies, gas phase; best shapes found; ±3 kJ/mol)

| isomer | energy |
|---|---|
| CC1(C)N[SiH2]C(SS)C1=C=O | 0 |
| C=C(C)C(=C=O)C([SiH2]N)SS | 33 |
| C/C(C=N)=C(/C=O)C([SiH3])SS | 140 |
| C[C@@]1(C(=C=O)[C@@H]([SiH3])SS)CN1 | 212 |
| CC1(C2C(=O)S(=S)C2[SiH3])CN1 | 225 |

| isomer | energy |
|---|---|
| CCC1=NC=C(C=O)CC1O | 0 |
| C=C1C=NC(C=O)(CC)OC1 | 60 |
| C=C(C=O)C/N=C(\C=O)CC | 88 |
| C=C=COC(C=O)(CC)N=C | 241 |